Computed reactant, transition state and product (electronic energies, gas phase; from a machine-learned potential, ±0.6 kcal/mol)

CC1=NN(C=O)CO1 → CC1[N-][N+](C=O)=CO1 (hydrogen shift)

14
reactant, positions in Å
C 2.366 0.149 0.667
C 0.962 0.055 0.221
N -0.036 -0.318 0.924
N -1.121 -0.244 0.054
C -2.395 -0.490 0.417
O -3.327 -0.356 -0.355
C -0.716 0.262 -1.246
O 0.696 0.395 -1.072
H 2.994 -0.495 0.054
H 2.724 1.171 0.559
H 2.433 -0.155 1.706
H -2.483 -0.820 1.457
H -0.931 -0.444 -2.047
H -1.163 1.231 -1.465

14
transition state, 74 kcal/mol above the reactant
C 2.185 0.488 0.634
C 0.815 0.250 0.119
N -0.110 -0.476 0.807
N -1.081 -0.522 -0.114
C -2.385 -0.906 0.236
O -3.310 -0.807 -0.517
C -0.653 0.190 -1.217
O 0.715 -0.065 -1.272
H 2.826 -0.351 0.366
H 2.597 1.394 0.197
H 2.155 0.590 1.715
H -2.419 -1.301 1.255
H -1.231 0.177 -2.127
H -0.104 1.281 -0.211

14
product, 42 kcal/mol relative to the reactant
C 2.156 0.344 0.592
C 0.729 0.642 0.240
N -0.231 -0.245 0.847
N -1.150 -0.338 -0.138
C -2.378 -0.998 0.136
O -3.233 -1.139 -0.685
C -0.747 0.088 -1.320
O 0.520 0.486 -1.232
H 2.402 -0.679 0.314
H 2.824 1.034 0.085
H 2.281 0.458 1.667
H -2.401 -1.337 1.175
H -1.255 -0.077 -2.250
H 0.484 1.701 0.438

Changing bonds at start, saddle and product (Å; atoms numbered as listed): C7-H14 1.09, 1.58, 2.68; C2-H14 2.96, 1.42, 1.10


CCC(Br)(OC)PC → Br.CC/C(OC)=P/C (loss of hydrogen bromide)

20
reactant, positions in Å
C -0.500 -2.142 1.220
C -0.727 -0.639 1.148
C -0.078 0.039 -0.052
Br -1.096 -0.598 -1.696
O -0.125 1.418 -0.017
C -1.381 2.017 0.272
P 1.744 -0.348 -0.192
C 2.164 0.598 -1.703
H -1.017 -2.550 2.087
H -0.882 -2.636 0.330
H 0.557 -2.382 1.322
H -0.297 -0.155 2.029
H -1.796 -0.430 1.140
H -1.253 3.078 0.086
H -2.152 1.618 -0.390
H -1.668 1.862 1.311
H 1.588 -1.620 -0.780
H 2.191 1.656 -1.455
H 1.449 0.429 -2.506
H 3.158 0.291 -2.026

20
transition state, 26 kcal/mol above the reactant
C -0.230 -2.015 1.490
C -0.643 -0.577 1.223
C 0.244 0.176 0.292
Br -1.192 -1.220 -2.115
O -0.067 1.372 -0.075
C -1.408 1.871 0.137
P 1.716 -0.560 -0.377
C 2.113 0.681 -1.663
H -0.913 -2.455 2.213
H -0.289 -2.597 0.572
H 0.780 -2.080 1.892
H -0.668 0.003 2.154
H -1.648 -0.555 0.799
H -1.388 2.884 -0.243
H -2.083 1.246 -0.449
H -1.659 1.860 1.193
H 0.609 -1.278 -1.144
H 2.416 1.624 -1.212
H 1.248 0.833 -2.306
H 2.943 0.295 -2.252

20
product, 13 kcal/mol relative to the reactant
C -0.101 -1.997 1.601
C -0.588 -0.612 1.205
C 0.292 0.106 0.222
Br -1.585 -1.332 -2.414
O -0.085 1.341 -0.182
C -1.403 1.803 0.107
P 1.728 -0.578 -0.381
C 2.263 0.759 -1.533
H -0.778 -2.426 2.338
H -0.070 -2.663 0.740
H 0.898 -1.958 2.030
H -0.682 0.015 2.097
H -1.593 -0.691 0.780
H -1.450 2.804 -0.309
H -2.148 1.173 -0.376
H -1.588 1.847 1.179
H -0.365 -1.166 -1.669
H 2.510 1.666 -0.984
H 1.479 0.997 -2.250
H 3.148 0.417 -2.067

Changing bonds at start, saddle and product (Å; atoms numbered as listed): C3-Br4 2.04, 3.13, 3.54; P7-H17 1.41, 1.53, 2.53; Br4-H17 3.01, 2.05, 1.44